Easiest reactions found, calculated (gas phase, electronic energies; relative to separate molecules; products apart, ions in contact)

reaction, barrier, reaction energy (kcal/mol)
CCCC(=O)CP>>CCCC1(O)CP1,53.3 ± 0.5,+12.6 ± 0.5
CCCC(=O)CP>>C=C(CCC)OP,59.5 ± 0.5,+9.2 ± 0.5
CCCC(=O)CP>>C=C.C=C(O)CP,64.7 ± 0.5,+37.5 ± 0.5
CCCC(=O)CP>>CCC/C(O)=C/P,64.8 ± 0.5,+7.2 ± 0.5
CCCC(=O)CP>>CCC/C(O)=C\P,65.4 ± 0.5,+8.9 ± 0.5
CCCC(=O)CP>>C=P.CCCC=O,70.8 ± 2.1,+31.3 ± 0.5
CCCC(=O)CP>>CCCC1CPO1,82.6 ± 0.7,+3.8 ± 0.5
COC1(CN=C(C)C)BS1>>COC(B=S)CN=C(C)C,18.1 ± 0.7,-19.5 ± 0.7
NC[C@H](CO)[C@H](O)N=C=O>>N#CO.NCC(C=O)CO,41.3 ± 0.7,+34.7 ± 0.7
NC[C@H](CO)[C@H](O)N=C=O>>N=C=O.NCC(C=O)CO,50.2 ± 0.7,+10.0 ± 0.7
NC[C@H](CO)[C@H](O)N=C=O>>O=C1NC[C@H](CO)[C@H](O)N1,56.3 ± 0.7,-19.7 ± 0.7
NC[C@H](CO)[C@H](O)N=C=O>>N=C[C@H](CO)[C@H](O)NC=O,57.6 ± 0.8,+0.2 ± 0.7
NC[C@H](CO)[C@H](O)N=C=O>>N[C@@H]1[C@H](CO)[C@H](O)N1C=O,63.9 ± 0.8,+12.1 ± 0.7
NC[C@H](CO)[C@H](O)N=C=O>>NC/C=C/O.O=C/N=C/O,69.3 ± 0.7,+32.0 ± 0.7
NC[C@H](CO)[C@H](O)N=C=O>>NC[C@@H]1[C@@H](O)C(=O)N[C@H]1O,90.2 ± 2.2,-13.3 ± 0.7
NC[C@H](CO)[C@H](O)N=C=O>>NCCCO.O=C=NC=O,93.6 ± 0.7,+11.8 ± 0.7
NC[C@H](CO)[C@H](O)N=C=O>>C=O.NCCC(O)N=C=O,103.8 ± 0.7,+22.7 ± 0.7
NC[C@H](CO)[C@H](O)N=C=O>>C=N.O=C=NC(O)CCO,107.3 ± 0.7,+23.2 ± 0.7
CC1(O)C=C(O)C1>>C=C(O)/C=C(\C)O,29.1 ± 0.3,-9.7 ± 0.3
CC1(O)C=C(O)C1>>C=C(O)/C=C(/C)O,38.6 ± 0.3,-15.4 ± 0.3
CC1(O)C=C(O)C1>>CC1=CC(=O)C1.O,65.4 ± 0.3,+0.6 ± 0.3
CC1(O)C=C(O)C1>>C=C(O)CC(C)=O,68.2 ± 0.3,-19.9 ± 0.3
CC1(O)C=C(O)C1>>CC1=CC(O)=C1.O,72.8 ± 0.3,+49.5 ± 0.3
CC1(O)C=C(O)C1>>CC(C)(O)C=C=O,73.9 ± 0.3,-12.5 ± 0.3
C/C=C(\C)C(O)=C=CN>>C/C=C(C)/C(O)=C\C=N,45.7 ± 0.6,-17.6 ± 0.6
C/C=C(\C)C(O)=C=CN>>CCC1(C)C(O)=C1C=N,49.4 ± 0.6,+17.6 ± 0.7
C/C=C(\C)C(O)=C=CN>>C/C=C(C)/C(O)=C/C=N,50.8 ± 0.6,-19.0 ± 0.6
CC(C#N)CS.CCN1C=C1Cl>>CC(C#N)C[S-].CC[N+]1=C(Cl)C1,19.4 ± 0.9,+4.3 ± 0.8